Computed reactant, transition state and product (gas phase, electronic energies; from a machine-learned potential, ±0.7 kcal/mol)

C=NN1C(=C)COC1=C → C#N.C=C1COC(C)=N1 (loss of hydrogen cyanide)

Reactant (Å):
C -0.339 -2.406 -0.633
N -0.238 -1.214 -1.083
N -0.079 -0.182 -0.209
C -0.261 1.116 -0.697
C -0.645 1.463 -1.923
C 0.035 2.005 0.472
O 0.563 1.132 1.475
C 0.547 -0.158 1.044
C 1.113 -1.125 1.772
H -0.347 -2.670 0.415
H -0.477 -3.176 -1.377
H -0.752 2.508 -2.166
H -0.848 0.718 -2.674
H -0.864 2.480 0.862
H 0.778 2.764 0.241
H 1.591 -0.832 2.692
H 1.155 -2.149 1.463

Transition state (Å), 28.0 kcal/mol above it:
C -1.416 -1.869 0.307
N -1.364 -1.113 -0.654
N 0.636 -0.286 -0.644
C 0.292 1.036 -0.987
C 0.175 1.470 -2.240
C 0.098 1.809 0.294
O 0.538 0.891 1.308
C 0.844 -0.273 0.666
C 1.126 -1.415 1.389
H -0.475 -1.921 1.023
H -2.267 -2.486 0.574
H -0.081 2.498 -2.450
H 0.320 0.789 -3.063
H -0.949 2.050 0.476
H 0.701 2.712 0.353
H 1.208 -1.368 2.463
H 1.548 -2.251 0.856

Product (Å), at -36.6 kcal/mol:
C -2.315 -0.860 -0.423
N -2.932 -0.156 0.252
N 0.805 -0.574 -0.493
C 0.358 0.655 -1.025
C 0.168 0.891 -2.324
C 0.120 1.594 0.134
O 0.443 0.778 1.279
C 0.819 -0.418 0.780
C 1.208 -1.437 1.781
H 0.359 -1.679 2.418
H -1.709 -1.487 -1.035
H -0.201 1.846 -2.665
H 0.387 0.126 -3.053
H -0.914 1.919 0.224
H 0.787 2.454 0.133
H 1.999 -1.046 2.419
H 1.552 -2.330 1.271

Bond lengths, start to saddle to product (Å; atoms in order): C1–H10 1.08, 1.18, 3.99; N2–N3 1.36, 2.16, 3.83; C9–H10 2.52, 1.72, 1.09